Calculated barriers for different R in [R]C1=CC(=O)NC1=O with dimethylamine (addition) (gas phase, electronic energies; relative to separate molecules; lowest routes found; ±0.8 kcal/mol)

R = cyano: CNC.N#CC1=CC(=O)NC1=O → CN(C)C1(O)C=C(C#N)C(=O)N1

barrier relative to R = H, reaction energy (kcal/mol)
R = cyano, -2.8, -5.6
R = difluoromethyl, -1.6, -4.0
R = bromo, -1.2, -3.2
R = H, 0.0, -3.0
R = ethyl, 0.5, -1.7
(R = H: 30.8 kcal/mol)